Lowest calculated barriers found (gas phase, no zero-point energy; products apart; closed-shell steps only; machine-learned potential)

{
 "reactant": "OCC(O)(O)Cl",
 "reactions_kcal_mol": [
  {
   "product": "Cl.O=C(O)CO",
   "reaction_energy": -2.9,
   "barrier": 17.3,
   "error": 0.4,
   "type": "loss of hydrogen chloride"
  },
  {
   "product": "O.O=C(Cl)CO",
   "reaction_energy": 7.0,
   "barrier": 46.2,
   "error": 0.4,
   "type": "loss of water"
  },
  {
   "product": "OC(O)C(O)Cl",
   "reaction_energy": 1.2,
   "barrier": 62.2,
   "error": 0.4
  }
 ]
}

---

{
 "reactant": "CCC1=C(Cl)CC(C)C1",
 "reactions_kcal_mol": [
  {
   "product": "C=C(CC)[C@]1(Cl)C[C@@H]1C",
   "reaction_energy": 27.6,
   "barrier": 76.0,
   "error": 2.1,
   "type": "[1,3] shift of a group"
  },
  {
   "product": "CC[C@@]12C[C@@H](C[C@H]1Cl)C2",
   "reaction_energy": 11.4,
   "barrier": 79.2,
   "error": 2.1
  },
  {
   "product": "CC[C@H]1[C@@H]2[C@@H](C)C[C@@]21Cl",
   "reaction_energy": 31.1,
   "barrier": 81.5,
   "error": 0.6
  },
  {
   "product": "C=C(Cl)/C(=C\\CC)CC",
   "reaction_energy": 19.4,
   "barrier": 89.7,
   "error": 0.6
  }
 ]
}

---

{
 "reactant": "C=C(N)CC/N=C/O",
 "reactions_kcal_mol": [
  {
   "product": "C=C(N)CCNC=O",
   "reaction_energy": -12.9,
   "barrier": 37.5,
   "error": 0.6,
   "type": "[1,3] hydrogen shift"
  }
 ]
}

---

{
 "reactant": "OC1CCNCN1",
 "reactions_kcal_mol": [
  {
   "product": "NCNCCC=O",
   "reaction_energy": 10.1,
   "barrier": 43.8,
   "error": 0.5
  },
  {
   "product": "C1=NCNCC1.O",
   "reaction_energy": 12.4,
   "barrier": 52.3,
   "error": 0.5,
   "type": "loss of water"
  },
  {
   "product": "C=NC(O)CCN",
   "reaction_energy": 13.3,
   "barrier": 59.6,
   "error": 0.5
  },
  {
   "product": "C=NCCC(N)O",
   "reaction_energy": 12.7,
   "barrier": 68.3,
   "error": 0.5
  },
  {
   "product": "CCNCNC=O",
   "reaction_energy": -6.0,
   "barrier": 81.6,
   "error": 0.5
  }
 ]
}

---

{
 "reactant": "C[C@H](C(O)=S)[C@](C)(N)O",
 "reactions_kcal_mol": [
  {
   "product": "C[C@H](C(=O)S)[C@](C)(N)O",
   "reaction_energy": -3.0,
   "barrier": 30.7,
   "error": 0.6,
   "type": "[1,3] hydrogen shift"
  },
  {
   "product": "CC(=O)C(C)C(O)=S.N",
   "reaction_energy": 8.8,
   "barrier": 41.6,
   "error": 0.6,
   "type": "loss of ammonia"
  },
  {
   "product": "CC(N)=O.CCC(O)=S",
   "reaction_energy": -1.5,
   "barrier": 45.2,
   "error": 0.6
  },
  {
   "product": "CC(=N)C(C)C(O)=S.O",
   "reaction_energy": 13.1,
   "barrier": 55.7,
   "error": 0.7,
   "type": "loss of water"
  },
  {
   "product": "C=C(N)C(C)C(O)=S.O",
   "reaction_energy": 16.7,
   "barrier": 57.0,
   "error": 0.6,
   "type": "loss of water"
  }
 ]
}

---

{
 "reactant": "C[SiH2]CC/C(C)=C(/C)O",
 "reactions_kcal_mol": [
  {
   "product": "C[SiH2]CCC(C)C(C)=O",
   "reaction_energy": -10.6,
   "barrier": 61.6,
   "error": 0.7,
   "type": "[1,3] hydrogen shift"
  },
  {
   "product": "C=C(C)C(C)=O.C[SiH2]C",
   "reaction_energy": 6.2,
   "barrier": 62.2,
   "error": 0.6
  },
  {
   "product": "C.C[SiH2]CCC(C)=C=O",
   "reaction_energy": 15.2,
   "barrier": 90.6,
   "error": 0.7,
   "type": "loss of methane"
  }
 ]
}